Computed reactant, transition state and product (gas phase, electronic energies; from a machine-learned potential, ±0.02 eV)

OC1=CCC(O)C=N1 → [O-]C1=CCC(O)C=[NH+]1 ([1,3] hydrogen shift)

Start (Å)
O 1.564 1.878 1.244
C 0.833 0.840 0.771
C 1.348 -0.105 -0.024
C 0.457 -1.222 -0.477
C -0.986 -0.761 -0.557
O -1.246 0.019 -1.720
C -1.332 0.077 0.655
N -0.493 0.845 1.241
H 0.985 2.364 1.838
H 2.397 -0.087 -0.276
H 0.525 -2.065 0.219
H 0.751 -1.593 -1.458
H -1.660 -1.611 -0.627
H -0.608 0.739 -1.729
H -2.358 0.097 1.007

Saddle point (Å), 1.77 eV above the start
O 1.495 1.913 1.338
C 1.055 0.854 0.732
C 1.463 -0.102 -0.122
C 0.483 -1.201 -0.452
C -0.954 -0.703 -0.502
O -1.229 0.078 -1.657
C -1.270 0.190 0.681
N -0.316 0.849 1.203
H 0.161 1.810 1.781
H 2.480 -0.137 -0.478
H 0.537 -2.012 0.284
H 0.702 -1.643 -1.424
H -1.651 -1.538 -0.532
H -0.494 0.694 -1.755
H -2.288 0.363 1.009

Product (Å), 0.91 eV from the start
O 1.741 1.931 1.167
C 1.181 0.946 0.692
C 1.454 -0.071 -0.177
C 0.479 -1.191 -0.416
C -0.942 -0.674 -0.517
O -1.154 0.155 -1.647
C -1.243 0.188 0.681
N -0.285 0.854 1.199
H -0.452 1.534 1.934
H 2.454 -0.128 -0.577
H 0.503 -1.946 0.383
H 0.709 -1.712 -1.344
H -1.664 -1.485 -0.582
H -0.349 0.684 -1.735
H -2.255 0.333 1.047

Changing bonds at start, saddle and product (Å; atoms numbered as listed): O1–H9 0.96, 1.41, 2.36; N8–H9 2.20, 1.22, 1.02